Calculated reactions (gas phase, electronic energies)

FC1=C(Cl)C(F)CO1
→ O=C(F)[C@@]1(Cl)C[C@H]1F: activation energy 49 ± 2 kcal/mol
→ F.Fc1occc1Cl: activation energy 49 ± 1 kcal/mol
→ FC1(F)OCC=C1Cl: activation energy 51 ± 1 kcal/mol
→ O=C(F)/C(Cl)=C\CF: activation energy 55 ± 1 kcal/mol